Isomers by computed energy, kJ/mol (electronic energies, gas phase; best shapes found; ±3 kJ/mol)

isomer,energy
CC(O)C(=O)OCC=S,0
C/C(O)=C1/OCC(S)O1,67
C/C(O)=C(\O)OCC=S,112

isomer,energy
C=C1C[C@H]([Si@@](C)(O)C=O)CN1,0
C[Si@@]1(O)[C@@H]2CN=C(C2)C[C@@H]1O,6
C[Si@@]1(O)[C@@H]2CNC(=C[C@@H]1O)C2,75
C[Si](=O)C(O)/C=C1\CCCN1,88
C[Si@@]1(O)[C@@H]2[CH-][NH+]=C(C2)C[C@@H]1O,155